Calculated relative energies of isomers, kcal/mol (gas phase, electronic energies; best shapes found; from a machine-learned potential, ±0.6 kcal/mol)

| isomer | energy |
|---|---|
| NS(=O)(=O)Cc1ccco1 | 0 |
| NS(=O)(=O)/C=C1\C=CCO1 | 13 |
| N=S(=O)(O)Cc1ccco1 | 26 |
| NS(=O)(=O)C=C=C/C=C\O | 39 |

---

| isomer | energy |
|---|---|
| C=C1C[C@@H](N)[C@@](F)(Br)O1 | 0 |
| C=C1C[C@@H](N)[C@](F)(Br)O1 | 0 |
| CC(=O)CN/C=C(/F)Br | 15 |
| CC(=O)CN/C=C(\F)Br | 15 |
| C=C(C)OC(F)(Br)C=N | 22 |

---

| isomer | energy |
|---|---|
| CC1=NC(C)(C)CC1C | 0 |
| C=C=NC(C)(C)CCC | 32 |
| C#CNC(C)(C)CCC | 47 |

---

| isomer | energy |
|---|---|
| CC(S)OP(C)Cl | 0 |
| CP(Cl)OCCS | 2 |
| CC(Cl)OP(C)S | 4 |

---

| isomer | energy |
|---|---|
| CC1=N[C@@H](C#N)[C@]2(CO2)O1 | 0 |
| CC(=O)NC1(C#N)CC1=O | 2 |
| C[C@@H]1N=C(C#N)[C@]2(CO2)O1 | 7 |
| CC(=O)N/C(C#N)=C1\CO1 | 9 |
| Cc1[nH+]c(C#N)c(C[O-])o1 | 43 |

---

| isomer | energy |
|---|---|
| C=C(N)C(C)/C(F)=N/C | 0 |
| CN/C(F)=C(\C)C(C)=N | 4 |
| CN[C@@]1(F)CC(=N)[C@H]1C | 7 |
| C=C(N)/C(C)=C(\F)NC | 10 |